Lowest calculated barriers found (gas phase, electronic energies; products apart, ions in contact; closed-shell steps only)

{
  "reactant": "FC(F)(OBr)[SiH2]Cl",
  "reactions_kcal_mol": [
    {
      "product": "F[SiH2]Cl.[Br-].[O+]#CF",
      "barrier": 28.9,
      "reaction_energy": -6.7,
      "error": 2.1
    }
  ]
}

{
  "reactant": "CCC(=O)OCBr",
  "reactions_kcal_mol": [
    {
      "product": "Br.O=C1CCCO1",
      "barrier": 77.8,
      "reaction_energy": 3.4,
      "error": 0.5,
      "type": "loss of hydrogen bromide"
    },
    {
      "product": "C/C=C(/O)OCBr",
      "barrier": 77.9,
      "reaction_energy": 29.9,
      "error": 0.5,
      "type": "[1,3] hydrogen shift"
    },
    {
      "product": "OC1(OCBr)CC1",
      "barrier": 94.4,
      "reaction_energy": 36.4,
      "error": 0.5
    },
    {
      "product": "CC[C]O.O=CBr",
      "barrier": 97.2,
      "reaction_energy": 76.3,
      "error": 0.6
    },
    {
      "product": "O=C1CC1.OCBr",
      "barrier": 97.7,
      "reaction_energy": 59.1,
      "error": 0.5
    }
  ]
}

{
  "reactant": "C=CC1(F)N=C=C(S)CO1",
  "reactions_kcal_mol": [
    {
      "product": "C=C(S)C#N.C=CC(=O)F",
      "barrier": 9.1,
      "reaction_energy": -43.5,
      "error": 0.7,
      "type": "retro-[4+2] cycloaddition"
    },
    {
      "product": "C=CC1(F)N=CC(=S)CO1",
      "barrier": 31.5,
      "reaction_energy": -40.7,
      "error": 0.7,
      "type": "[1,3] hydrogen shift"
    }
  ]
}

{
  "reactant": "O=C=C1[C@H]2C[C@@]12C(F)=S",
  "reactions_kcal_mol": [
    {
      "product": "C=C(C=C=C=O)C(F)=S",
      "barrier": 28.7,
      "reaction_energy": -22.7,
      "error": 2.1
    },
    {
      "product": "C=CC(=C=C=O)C(F)=S",
      "barrier": 38.1,
      "reaction_energy": -22.6,
      "error": 2.1
    }
  ]
}

{
  "reactant": "CC1=C(O)C(SS)CC1",
  "reactions_kcal_mol": [
    {
      "product": "CC1=CCC=C1O.SS",
      "barrier": 48.7,
      "reaction_energy": 23.7,
      "error": 0.6
    },
    {
      "product": "CC(=C=O)CCCSS",
      "barrier": 87.8,
      "reaction_energy": 17.0,
      "error": 0.6
    }
  ]
}

{
  "reactant": "CCN(C)C(C)OCN",
  "reactions_kcal_mol": [
    {
      "product": "CC=O.CCN(C)CN",
      "barrier": 57.4,
      "reaction_energy": 11.4,
      "error": 0.6,
      "type": "loss of acetaldehyde"
    },
    {
      "product": "C/C=N/CC.COCN",
      "barrier": 97.9,
      "reaction_energy": 16.1,
      "error": 0.6
    }
  ]
}